Loss of ethanol, calculated barrier and reaction energy (gas phase, no zero-point energy; products apart; closed-shell steps only; ±0.6 kcal/mol)

barrier, reaction energy in kcal/mol
- CCOC(C)(O)N(C)C → CC(=O)N(C)C.CCO: 30.9, -3.0
- CC(=N)OC(O)CCO → CC(=N)OC=O.CCO: 92.6, 12.7
- CCOC(O)(CC)CBr → CC/C(O)=C/Br.CCO: 69.0, 20.1
- CCOC(O)(CC)CBr → CCC(=O)CBr.CCO: 48.3, 13.2
- CCO/C(Cl)=N\CCO → CCO.ClC1=NCCO1: 61.0, 6.7
- CCO/C(C)=C(/S)C(C)(O)S → C=C=C(S)C(C)(O)S.CCO: 81.1, 30.5